[R]C(=O)CC(=O)F ([1,3] hydrogen shift): computed barriers for 6 substituents R (electronic energies, gas phase; closed-shell steps only; lowest routes found; ±0.6 kcal/mol)

R = cyano: N#CC(=O)CC(=O)F → N#C/C(O)=C\C(=O)F

| R | barrier (kcal/mol) | reaction energy (kcal/mol) |
|---|---|---|
| methoxymethyl | 61 | +1 |
| vinyl | 57 | +2 |
| H | 60 | +1 |
| cyano | 63 | +2 |
| fluoro | 69 | +17 |
| 2-oxopropyl | 59 | +1 |